Calculated reactions, lowest barriers found (gas phase, no zero-point energy; reactants and products apart; closed-shell steps only)

product, barrier, reaction energy (kcal/mol)

# C=NC(=O)CS(C)=O
[CH2-][S+](C)OCN=C=O	34 ± 1	16 ± 1
C=N/C([O-])=C/[S+](C)O	42 ± 1	19 ± 1
C=N/C([O-])=C\[S+](C)O	43 ± 1	14 ± 1
C=NC(=C)O.C=S=O	43 ± 1	28 ± 1
[CH2-][S+]1CC(=O)NCO1	50 ± 1	10 ± 1
C=NC(=O)C[S+]([CH2-])O	51 ± 1	28 ± 1
C[S+]1C=C([O-])NCO1	65 ± 1	7 ± 1


# CC#Cc1ccc(C(=O)O)cc1
CC#Cc1ccccc1.O=C=O	74 ± 1	-2 ± 1
C=C=C=C1C=CC(C(=O)O)=CC1	84 ± 1	41 ± 1


# O=C(O)c1ccc(-c2ccncc2)cc1
O=C=O.c1ccc(-c2ccncc2)cc1	75 ± 1	-2 ± 1


# C=CC(O)(CCl)C(C)C
C=C/C(=C/Cl)C(C)C.O	74 ± 1	13 ± 1
CC(C)C(C)C(=O)CCl	77 ± 1	-12 ± 1
C=C=C(CCl)C(C)C.O	81 ± 1	24 ± 1
C=C.CC(C)C(=O)CCl	88 ± 1	14 ± 1
C=C[C@](C)(CCl)[C@@H](C)O	106 ± 1	1 ± 1


# C[C@]1(F)C[C@@H]1F.NCC#CS
C[C@]1(F)C[C@@]1(F)[C@H]([C]S)CN	65 ± 2	7 ± 1
C[C@]1(F)[C@@H]([C@@H]([C]S)CN)[C@@H]1F	66 ± 1	8 ± 1


# CC(O)/C(Cl)=N\F
CC=O.F.N#CCl	44 ± 1	-20 ± 1
CC(O)/C(F)=N\Cl	55 ± 1	-20 ± 1
CC1ON=C1Cl.F	68 ± 2	9 ± 1
C=C/C(Cl)=N\F.O	73 ± 1	12 ± 1
C.O=C/C(Cl)=N\F	110 ± 1	18 ± 1